Calculated reactions, lowest barriers found (gas phase, no zero-point energy; relative to separate molecules)

reaction, barrier, reaction energy (kcal/mol)
CCCN(O)S.N=C/C(N)=C\Cl >> CCCN(O)SC(Cl)/C(N)=C/N  35 ± 2  -17 ± 1
CCCN(O)S.N=C/C(N)=C\Cl >> CCCN(S)O[C@H](Cl)[C@H](N)C=N  61 ± 1  -15 ± 1